Lowest calculated barriers found (electronic energies, gas phase; products apart; closed-shell steps only)

Reactant: C=NOC(O)NN
Product: C=NOC=O.NN
Reaction energy: +11.8 ± 0.5 kcal/mol
Barrier: 40.3 ± 0.5 kcal/mol

Reactant: C=NOC(O)NN
Product: CN=O.NNC=O
Reaction energy: +13.6 ± 0.5 kcal/mol
Barrier: 42.2 ± 0.5 kcal/mol

Reactant: C=NOC(O)NN
Product: CN=O.N/N=C\O
Reaction energy: +21.8 ± 0.5 kcal/mol
Barrier: 49.7 ± 0.5 kcal/mol

Reactant: C=NOC(O)NN
Product: C=NO/C=N/N.O
Reaction energy: +16.9 ± 0.5 kcal/mol
Barrier: 56.9 ± 0.5 kcal/mol

Reactant: C=NOC(O)NN
Product: OC1NNCNO1
Reaction energy: -1.3 ± 0.5 kcal/mol
Barrier: 58.8 ± 0.5 kcal/mol

Reactant: C=NOC(O)NN
Product: NN1CNOC1O
Reaction energy: -0.3 ± 0.5 kcal/mol
Barrier: 59.5 ± 0.5 kcal/mol

Reactant: C=C(C)C(O/C=C/Cl)N(C)S
Product: C/C(=C\N(C)S)CC(Cl)C=O
Reaction energy: -14.6 ± 0.8 kcal/mol
Barrier: 27.2 ± 0.8 kcal/mol

Reactant: C=C(C)C(O/C=C/Cl)N(C)S
Product: C=C(C)C1OCC(Cl)[N+]1(C)[S-]
Reaction energy: +3.9 ± 0.8 kcal/mol
Barrier: 40.2 ± 0.8 kcal/mol

Reactant: C=C(C)C(O/C=C/Cl)N(C)S
Product: C=C(C)C(/[O+]=C\CCl)N(C)[S-]
Reaction energy: +30.7 ± 2.1 kcal/mol
Barrier: 41.4 ± 2.2 kcal/mol

Reactant: C=C(C)C(O/C=C/Cl)N(C)S
Product: C=C1C[C@H](CCl)O[C@@H]1N(C)S
Reaction energy: -20.4 ± 0.8 kcal/mol
Barrier: 91.7 ± 0.8 kcal/mol

Reactant: CC(C)=C=C1SC=C(C)N1C
Product: C=C(C)C#CN(C)/C(C)=C\S
Reaction energy: +27.4 ± 0.8 kcal/mol
Barrier: 61.5 ± 0.9 kcal/mol

Reactant: O=C(CS)Oc1ccccc1
Product: O=C1CSC2(C=CC=CC2)O1
Reaction energy: +14.4 ± 0.8 kcal/mol
Barrier: 61.5 ± 0.8 kcal/mol

Reactant: O=C(CS)Oc1ccccc1
Product: C=S.O[C]Oc1ccccc1
Reaction energy: +74.6 ± 0.8 kcal/mol
Barrier: 70.7 ± 0.8 kcal/mol

Reactant: O=C(CS)Oc1ccccc1
Product: O=C(O)CS.c1ccccc#1
Reaction energy: +75.1 ± 0.8 kcal/mol
Barrier: 77.6 ± 0.8 kcal/mol

Reactant: C=CCS/C=C\CC(=O)O
Product: C=CCC(C=S)CC(=O)O
Reaction energy: -1.5 ± 0.7 kcal/mol
Barrier: 32.0 ± 0.7 kcal/mol

Reactant: C=CCS/C=C\CC(=O)O
Product: C=CCSCC=C.O=C=O
Reaction energy: -2.5 ± 0.7 kcal/mol
Barrier: 49.6 ± 0.7 kcal/mol

Reactant: C=CCS/C=C\CC(=O)O
Product: C=CC.O=C(O)/C=C/C=S
Reaction energy: +18.4 ± 0.7 kcal/mol
Barrier: 60.1 ± 2.1 kcal/mol

Reactant: C=CCS/C=C\CC(=O)O
Product: C=CCS/C=C\C=C=O.O
Reaction energy: +34.4 ± 0.7 kcal/mol
Barrier: 76.2 ± 0.7 kcal/mol

Reactant: C/C(=C/C(F)=N/[SiH3])CO
Product: CC(=C\O)/C=C(/F)N[SiH3]
Reaction energy: +6.6 ± 0.6 kcal/mol
Barrier: 35.3 ± 0.7 kcal/mol

Reactant: C/C(=C/C(F)=N/[SiH3])CO
Product: CC1=CC(F)(N[SiH3])OC1
Reaction energy: -9.0 ± 0.6 kcal/mol
Barrier: 46.7 ± 0.7 kcal/mol

Reactant: C/C(=C/C(F)=N/[SiH3])CO
Product: CC1(C/C(F)=N/[SiH3])CO1
Reaction energy: +11.5 ± 0.6 kcal/mol
Barrier: 67.0 ± 0.7 kcal/mol